Ring closure (ring of 3): 12 computed examples (electronic energies, gas phase)

barrier, reaction energy in kJ/mol
- [O-]/[O+]=C/OC(F)(F)F → FC(F)(F)OC1OO1: 35 ± 2, -138 ± 2
- [O-]/[O+]=C/F → FC1OO1: 37 ± 1, -152 ± 1
- [O-]/[O+]=C/Br → BrC1OO1: 54 ± 1, -122 ± 1
- CS(=O)/C=[O+]/[O-] → CS(=O)C1OO1: 62 ± 2, -120 ± 2
- [O-]/[O+]=C/CCl → ClCC1OO1: 72 ± 2, -117 ± 2
- [O-]/[O+]=C\C1CO1 → C1OC1C1OO1: 81 ± 1, -102 ± 1
- [O-]/[O+]=C\CF → FCC1OO1: 93 ± 2, -117 ± 2
- NC/C=[O+]\[O-] → NCC1OO1: 94 ± 2, -100 ± 1
- O=[N+]([O-])c1ccc(/C=[O+]\[O-])cc1 → O=[N+]([O-])c1ccc(C2OO2)cc1: 100 ± 4, -90 ± 4
- CC/C=[O+]\[O-] → CCC1OO1: 101 ± 1, -96 ± 1
- [O-]/[O+]=C\B(O)O → OB(O)C1OO1: 104 ± 2, -62 ± 2
- O=C(O)/C=[O+]\[O-] → O=C(O)C1OO1: 113 ± 1, -81 ± 1